Calculated reactions and barriers (gas phase, no zero-point energy; products apart)

reactant: C/C=C(\CCC)O[CH:1]([CH3:2])[F:3]
product: C/C=C(\CCC)O[CH:1]=[CH2:2].[FH:3]
bonds: broken C1–F3, C2–H4; formed F3–H4
reaction energy: 22.0 ± 0.7 kcal/mol
barrier: 54.9 ± 0.7 kcal/mol

reactant: CC(F)O/C(=[CH:1]/C)[CH2:2][CH2:3][CH3:4]
product: CC(F)OC([CH2:1]C)=[CH2:2].[CH2:3]=[CH2:4]
bonds: broken C2–C3, C4–H5; formed C1–H5
reaction energy: 25.7 ± 0.7 kcal/mol
barrier: 60.2 ± 0.7 kcal/mol

reactant: CCC/C(=[CH:1]\C)[O:2][CH:3](C)F
product: CCCC([C@H:1](C)[C@H:3](C)F)=[O:2]
bonds: broken O2–C3; formed C1–C3
reaction energy: -13.1 ± 0.7 kcal/mol
barrier: 80.2 ± 2.1 kcal/mol

reactant: C/C=[C:1](\CCC)[O:2][CH:3](C)F
product: C/C=[CH:1]\CCC.C[C:3](F)=[O:2]
bonds: broken C1–O2, C3–H4; formed C1–H4
reaction energy: -1.3 ± 0.7 kcal/mol
barrier: 93.8 ± 0.7 kcal/mol